Easiest reactions found, calculated (gas phase, electronic energies; products apart; from a machine-learned potential, ±0.7 kcal/mol)

# CC1=N[C@]2(C)OC[C@]2(C)O1
1. C=O.Cc1nc(C)c(C)o1; ΔE = +5.3 kcal/mol; Ea = 48.1 kcal/mol
2. CC(=O)/N=C(/C)C1(C)CO1; ΔE = +12.3 kcal/mol; Ea = 53.6 kcal/mol
3. CC1=COC1(C)/N=C(/C)O; ΔE = +15.4 kcal/mol; Ea = 73.2 kcal/mol
4. CC(=O)/N=C1/OCC1(C)C; ΔE = -1.5 kcal/mol; Ea = 73.5 kcal/mol
5. C=C=N[C@]1(C)OC[C@]1(C)O; ΔE = +33.6 kcal/mol; Ea = 75.0 kcal/mol